Calculated barriers (gas phase, electronic energies; relative to the pair in contact)

NCC(=O)F.O=P([O-])(O)O
  NCC(O)(F)OP(=O)([O-])O   barrier 4.6 ± 0.7 kcal/mol

CC#[O+].O=C(F)CC(F)(F)F
  CC(=O)F.[O+]#CCC(F)(F)F   barrier 17.5 ± 0.8 kcal/mol
  CC(=O)F.O=C(F)C[C+](F)F   barrier 34.2 ± 0.8 kcal/mol
  CC(=[OH+])O/C(F)=C\C(F)(F)F   barrier 39.9 ± 0.8 kcal/mol

C=CCC(=O)F.C=C[O-]
  C=C/C=C(\[O-])F.C=CO   barrier 0.4 ± 0.6 kcal/mol
  C=CCC([O-])(F)CC=O   barrier 3.8 ± 0.7 kcal/mol
  C=C/C=C(\[O-])F.CC=O   barrier 6.8 ± 0.6 kcal/mol
  C=CCOC=C.[C-]#[O+].[F-]   barrier 52.8 ± 0.6 kcal/mol

CC(=O)F.[Cl-]
  CC(=O)Cl.[F-]   barrier 47.3 ± 0.3 kcal/mol
  CCl.[C-]#[O+].[F-]   barrier 59.5 ± 0.4 kcal/mol

CC(=O)F.[C-]#N
  CC([O-])(F)C#N   barrier 6.4 ± 0.4 kcal/mol
  C#N.C=C([O-])F   barrier 11.4 ± 0.4 kcal/mol
  CC#N.[C-]#[O+].[F-]   barrier 52.2 ± 0.4 kcal/mol
  C[C-](F)OC#N   barrier 67.4 ± 0.5 kcal/mol

C#CCCC(=O)F.[CH2-]C#N
  C#CC/C=C(\[O-])F.CC#N   barrier 4.9 ± 0.7 kcal/mol
  [CH-]=C(CC#N)CCC(=O)F   barrier 11.7 ± 0.7 kcal/mol
  C#CCCC#N.C=C([O-])F   barrier 62.7 ± 2.1 kcal/mol
  N#CCCCC(=O)F.[C-]#C   barrier 80.2 ± 0.8 kcal/mol

CC#CCC(=O)F.O=[N+]=O
  CC(=[N+]=O)C(=O)CC(=O)F   barrier 9.0 ± 0.8 kcal/mol
  C=C=C(CC(=O)F)O[NH+]=O   barrier 24.8 ± 0.8 kcal/mol

C=[N+]([O-])[O-].N#CCCCl
  C=CC#N.C=[N+]([O-])O.[Cl-]   barrier 17.8 ± 0.6 kcal/mol
  C=[N+]([O-])OCCC#N.[Cl-]   barrier 19.7 ± 0.7 kcal/mol
  C[N+](=O)[O-].N#CC[CH-]Cl   barrier 34.7 ± 0.6 kcal/mol
  C=[N+]([O-])OCCCl.[C-]#N   barrier 56.4 ± 0.7 kcal/mol